Calculated reaction path (gas phase, electronic energies; from a machine-learned potential, ±2 kJ/mol)

CC1(F)COCSC1 → CC1=CSCOC1.F (loss of hydrogen fluoride)

Reactant (Å):
C -1.1 -0.5 -1.7
C -0.4 -0.3 -0.3
F -1.2 -0.9 0.7
C -0.4 1.2 0.0
O -0.0 1.5 1.4
C 0.9 0.6 2.0
S 2.1 -0.0 0.8
C 1.0 -0.9 -0.3
H -0.6 0.1 -2.4
H -2.1 -0.2 -1.6
H -1.0 -1.5 -1.9
H 0.3 1.7 -0.6
H -1.4 1.6 -0.1
H 1.4 1.1 2.8
H 0.3 -0.3 2.4
H 0.9 -1.9 0.0
H 1.4 -0.9 -1.3

Transition state (Å), 241 kJ/mol above it:
C -0.8 -0.3 -1.8
C -0.1 -0.1 -0.6
F -1.1 -1.4 0.6
C -0.6 1.2 0.2
O 0.3 1.6 1.2
C 0.9 0.6 1.9
S 2.2 -0.2 1.0
C 1.1 -0.8 -0.3
H -0.4 0.3 -2.6
H -1.9 -0.1 -1.7
H -0.7 -1.4 -2.1
H -0.6 2.0 -0.6
H -1.6 1.0 0.6
H 1.4 1.1 2.8
H 0.2 -0.1 2.3
H 0.2 -1.5 0.2
H 1.6 -1.3 -1.1

Product (Å), at +18 kJ/mol:
C -0.7 -0.3 -1.9
C 0.1 0.1 -0.7
F -1.2 -2.0 1.1
C -0.4 1.2 0.1
O 0.4 1.7 1.1
C 0.9 0.7 1.9
S 2.2 -0.3 1.0
C 1.2 -0.6 -0.4
H -0.7 0.5 -2.6
H -1.8 -0.5 -1.7
H -0.3 -1.2 -2.4
H -0.6 2.1 -0.6
H -1.4 0.9 0.5
H 1.4 1.2 2.7
H 0.1 0.1 2.2
H -0.5 -1.6 0.6
H 1.6 -1.4 -1.0

Bond lengths, start to saddle to product (Å; atoms in order): C2–F3 1.40, 2.04, 3.04; C8–H16 1.09, 1.24, 2.22; F3–H16 2.39, 1.39, 0.93